Addition, calculated (gas phase, no zero-point energy; relative to separate molecules; closed-shell steps only; from a machine-learned potential, ±0.8 kcal/mol)

reaction energy, barrier in kcal/mol
Brc1ccoc1.N#CSCC=S → N#CSCC(=S)C1C=C(Br)CO1: -9.3, 41.4
CNNC=N.N=C/C=C\F → CN/N=C\NC(C=N)CF: -14.6, 42.9
C=C(F)C#N.CC(O)(F)[SiH3] → C=C(F)C(=N)OC(C)(F)[SiH3]: -11.0, 53.1
C/C(F)=C(/C)S.Cc1n[nH]cc1Cl → C=C(S)[C@@](C)(F)[C@@]1(Cl)CNN=C1C: 5.1, 53.9
ClC1=CCSC1.O=C=C1CC1O → O=C=C1C[C@@H]1O[C@H]1CSC[C@@H]1Cl: -16.4, 53.9
C/C=C(\S)CS.COC1(C)CN1 → C[C@@H](CO[C@]1(C)CN1)[C@@H](S)CS: -22.7, 90.7